Substituent effects on [R]CC(O)=[OH+] (loss of water), computed (gas phase, electronic energies; closed-shell steps only; lowest routes found; from a machine-learned potential)

R = ethyl: CCCC(O)=[OH+] → CCCC#[O+].O

barrier, kcal/mol
OB(O)CC(O)=[OH+] → O.[O+]#CCB(O)O: 50.7 ± 0.5
C#CCC(O)=[OH+] → C#CCC#[O+].O: 54.1 ± 0.2
CSCC(O)=[OH+] → CSCC#[O+].O: 57.0 ± 0.4
CC(O)=[OH+] → CC#[O+].O: 50.9 ± 0.2
OC(=[OH+])Cc1ccc(F)cc1 → O.[O+]#CCc1ccc(F)cc1: 52.4 ± 0.8
CCCC(O)=[OH+] → CCCC#[O+].O: 50.3 ± 0.2
Nc1ccc(CC(O)=[OH+])cc1 → Nc1ccc(CC#[O+])cc1.O: 52.3 ± 0.8
OC(=[OH+])Cc1ccc(C(F)(F)F)cc1 → O.[O+]#CCc1ccc(C(F)(F)F)cc1: 52.2 ± 1.0
OCCCC(O)=[OH+] → O.[O+]#CCCCO: 66.4 ± 0.3
CC(C)CC(O)=[OH+] → CC(C)CC#[O+].O: 50.3 ± 0.3
C=C(C)CC(O)=[OH+] → C=C(C)CC#[O+].O: 52.9 ± 0.3
OC(=[OH+])Cc1cccs1 → O.[O+]#CCc1cccs1: 51.7 ± 0.6
COc1ccc(CC(O)=[OH+])cc1 → COc1ccc(CC#[O+])cc1.O: 52.1 ± 0.5
CS(=O)(=O)CC(O)=[OH+] → CS(=O)(=O)CC#[O+].O: 61.5 ± 0.6
OC(=[OH+])Cc1ccncc1 → O.[O+]#CCc1ccncc1: 52.4 ± 0.7
OC(=[OH+])CC(F)(F)F → O.[O+]#CCC(F)(F)F: 55.2 ± 0.6
OC(=[OH+])CC1CC1 → O.[O+]#CCC1CC1: 52.7 ± 0.3
Cc1ccc(CC(O)=[OH+])cc1 → Cc1ccc(CC#[O+])cc1.O: 52.3 ± 0.4
OC(=[OH+])C[SiH3] → O.[O+]#CC[SiH3]: 50.5 ± 0.3
OCCC(O)=[OH+] → O.[O+]#CCCO: 66.2 ± 0.2
CCC(O)=[OH+] → CCC#[O+].O: 50.3 ± 0.2
OC(=[OH+])CCc1ccccc1 → O.[O+]#CCCc1ccccc1: 59.5 ± 0.4
COC(=O)CC(O)=[OH+] → COC(=O)CC#[O+].O: 58.0 ± 0.3
CC(=O)CCC(O)=[OH+] → CC(=O)CCC#[O+].O: 50.9 ± 0.3
OC(=[OH+])CC(F)F → O.[O+]#CCC(F)F: 57.7 ± 0.5
C=CCC(O)=[OH+] → C=CCC#[O+].O: 52.8 ± 0.2
OC(=[OH+])CBr → O.[O+]#CCBr: 52.6 ± 0.3
N#Cc1ccc(CC(O)=[OH+])cc1 → N#Cc1ccc(CC#[O+])cc1.O: 55.0 ± 0.8
OC(=[OH+])CCCl → O.[O+]#CCCCl: 57.1 ± 0.4
OC(=[OH+])Cc1ccccc1 → O.[O+]#CCc1ccccc1: 55.6 ± 0.4
CC(C)(C)CC(O)=[OH+] → CC(C)(C)CC#[O+].O: 49.9 ± 0.3
OC(=[OH+])CS → O.[O+]#CCS: 53.1 ± 0.3